Calculated reactions (gas phase, no zero-point energy)

reaction, barrier (kcal/mol)
CC(N)N(C)C/C=C/N >> CC=N.CNC/C=C/N  53.3 ± 0.6
CC(N)N(C)C/C=C/N >> C/N=C(\C)N.C=CCN  55.0 ± 0.7
CC(N)N(C)C/C=C/N >> C=CC=N.CNC(C)N  64.1 ± 0.6
CC(N)N(C)C/C=C/N >> CC(N)N(C)CCC=N  66.8 ± 0.6
CC(N)N(C)C/C=C/N >> C=CN(C)C/C=C/N.N  74.0 ± 0.6
CC(N)N(C)C/C=C/N >> C[C@@H]1N[C@H](CN)CN1C  93.2 ± 0.7
CCC1=C(C)OCC1Br >> CCC1=CCOC1(C)Br  23.2 ± 0.6
CCC1=C(C)OCC1Br >> CC[C@@]1(C(C)=O)C[C@@H]1Br  61.1 ± 2.1
CCC1=C(C)OCC1Br >> CC/C(C(C)=O)=C(/C)Br  74.4 ± 0.6
CCC1=C(C)OCC1Br >> C=C=C(CC)C(Br)CO  86.3 ± 0.6